Substituent effects on [R]NC(=O)NCF ([1,3] hydrogen shift), calculated (gas phase, electronic energies; lowest routes found; ±0.03 eV)

R = oxiranyl: O=C(NCF)NC1CO1 → O/C(=N/C1CO1)NCF

barrier, reaction energy (eV)
chloromethyl: 1.99, +0.63
aminomethyl: 2.21, +0.87
H: 2.08, +0.65
oxiranyl: 2.00, +0.52
cyclopropyl: 2.01, +0.71
tert-butyl: 2.07, +0.81